Easiest reactions found, calculated (electronic energies, gas phase; relative to separate molecules; products apart, ions in contact; closed-shell steps only)

reaction, barrier, reaction energy (eV)
COPC1CCC=C1N -> COP1[C@H]2CCC[C@]21N | 2.10 ± 0.03 | +0.02 ± 0.03
COPC1CCC=C1N -> COPC1CCCC1=N | 3.14 ± 0.03 | -0.07 ± 0.03
COPC1CCC=C1N -> C=O.NC1=CCCC1P | 3.54 ± 0.03 | +1.18 ± 0.03
CCC1C=C1[C]SN(C)CC -> CC/C=C\C#CSN(C)CC | 0.38 ± 0.03 | -2.25 ± 0.03
CCC1C=C1[C]SN(C)CC -> C/C=C/CC#CSN(C)CC | 2.94 ± 0.09 | -2.12 ± 0.03
C=C(C)N1NO1.NOCCBr -> CC(C)(NOCCBr)N1NO1 | 2.07 ± 0.03 | -1.11 ± 0.03
C=C1CNCC12CN2 -> C=[NH+][C-]1CNCC1=C | 1.80 ± 0.03 | +0.61 ± 0.02
C=C1CNCC12CN2 -> CC1=C(C=N)CNC1 | 2.57 ± 0.09 | -0.98 ± 0.02
C=C1CNCC12CN2 -> C=NC1=C(C)CNC1 | 2.99 ± 0.03 | -0.56 ± 0.03
C=C1CNCC12CN2 -> C=NC/C(C)=C1/CN1 | 3.71 ± 0.09 | +0.88 ± 0.02
C=C1CNCC12CN2 -> C[C@]12CN1C[C@]21CN1 | 3.93 ± 0.03 | +1.13 ± 0.02
C=C1CNCC12CN2 -> C=CCNCC1=NC1 | 4.29 ± 0.03 | +1.03 ± 0.02
C=CC(SC)[Se]C -> C/C=C/[Se]C.C=S | 1.88 ± 0.02 | +1.13 ± 0.02
C=CC(SC)[Se]C -> C/C=C\[Se]C.C=S | 1.91 ± 0.02 | +1.11 ± 0.02
C=CC(SC)[Se]C -> C=CC[Se]C.C=S | 2.67 ± 0.09 | +1.12 ± 0.02
C=CC(SC)[Se]C -> C=CC=S.C[Se]C | 3.05 ± 0.02 | +0.78 ± 0.02
C=CC(SC)[Se]C -> CS/C=C/CC[SeH] | 3.08 ± 0.02 | -0.04 ± 0.02
C=CC(SC)[Se]C -> CSC1CCC[Se]1 | 3.78 ± 0.02 | -0.90 ± 0.02
C=CC(SC)[Se]C -> CS[C@H]1[Se]C[C@@H]1C | 4.02 ± 0.02 | -0.37 ± 0.02
C[Si@]1(S)CCOC[C@@H]1C(N)=O -> C[Si@]1(S)CCOC[C@@H]1C(=N)O | 2.00 ± 0.03 | +0.56 ± 0.03
C/C=N/[C@H]1N[C@]1(C)P(C)Br -> C[C@@H]1N=C[C@@](C)(P(C)Br)N1 | 1.90 ± 0.03 | -1.12 ± 0.03
C/C=N/[C@H]1N[C@]1(C)P(C)Br -> C=C(N/C=N/CC)P(C)Br | 2.47 ± 0.03 | -0.56 ± 0.03
C/C=N/[C@H]1N[C@]1(C)P(C)Br -> C=CN[C@H]1N[C@]1(C)P(C)Br | 3.05 ± 0.03 | +0.26 ± 0.03
C/C=N/[C@H]1N[C@]1(C)P(C)Br -> C/C=N/C=N\C(C)P(C)Br | 3.12 ± 0.03 | -0.27 ± 0.03
C/C=N/[C@H]1N[C@]1(C)P(C)Br -> C=C/N=C/C(C)(N)P(C)Br | 3.13 ± 0.03 | -0.38 ± 0.03
C/C=N/[C@H]1N[C@]1(C)P(C)Br -> CC/N=C\N=C(\C)P(C)Br | 3.19 ± 0.03 | -0.30 ± 0.03
C/C(=N/[OH2+])C1CC1 -> C[N+]#CC1CC1.O | 0.28 ± 0.02 | -2.11 ± 0.02
C/C(=N/[OH2+])C1CC1 -> C/C(=[NH+]/O)C1CC1 | 1.32 ± 0.02 | -1.22 ± 0.02